Easiest reactions found, calculated (gas phase, no zero-point energy; products apart; closed-shell steps only; machine-learned potential, ±0.6 kcal/mol)

Reactions of CNC(O)=C=C=O
→ CNC(=O)C=C=O: Ea = 31.3 kcal/mol, energy change -19.3 kcal/mol
→ C[NH2+]C(=O)C#C[O-]: Ea = 43.5 kcal/mol, energy change 18.2 kcal/mol
→ CN.O=C=C=C=O: Ea = 43.8 kcal/mol, energy change 9.3 kcal/mol
→ C/N=C(\O)C=C=O: Ea = 47.2 kcal/mol, energy change -3.7 kcal/mol
→ CN=C=C=C=O.O: Ea = 60.1 kcal/mol, energy change 21.0 kcal/mol
Reactions of CCC(N)(CCO)NC
→ CCC(=N)CCO.CN: Ea = 51.0 kcal/mol, energy change 13.8 kcal/mol
→ CC/C(CCO)=N\C.N: Ea = 64.5 kcal/mol, energy change 10.2 kcal/mol
→ CC/C(CCO)=N/C.N: Ea = 64.6 kcal/mol, energy change 14.3 kcal/mol
→ C/C=C(/CCO)NC.N: Ea = 71.0 kcal/mol, energy change 19.4 kcal/mol
→ C/N=C(\N)CCO.CC: Ea = 92.1 kcal/mol, energy change 5.3 kcal/mol
Reactions of ONCO[C@H]1C[C@@H]1F
→ N=CO[C@H]1C[C@@H]1F.O: Ea = 64.2 kcal/mol, energy change -33.6 kcal/mol